Easiest reactions found, calculated (electronic energies, gas phase; products apart; ±2 kJ/mol)

CC(O)CCC(=O)Cl
1. CC1CCC(=O)O1.Cl; barrier 95 kJ/mol; ΔE = -14 kJ/mol
2. C[C@H]1CC[C@](O)(Cl)O1; barrier 175 kJ/mol; ΔE = -1 kJ/mol
3. CC(O)CC=C=O.Cl; barrier 183 kJ/mol; ΔE = 126 kJ/mol
4. C/C=C/CC(=O)Cl.O; barrier 303 kJ/mol; ΔE = 62 kJ/mol
5. C/C=C\CC(=O)Cl.O; barrier 310 kJ/mol; ΔE = 67 kJ/mol
6. CC(O)C/C=C(\O)Cl; barrier 336 kJ/mol; ΔE = 69 kJ/mol
7. O[C@H]1CC[C@](O)(Cl)C1; barrier 364 kJ/mol; ΔE = 18 kJ/mol